Calculated reactions, lowest barriers found (electronic energies, gas phase; reactants and products apart; from a machine-learned potential)

Reactant: ClC1=C2SC12.N#CC(N)Br
Product: N#CC(Br)[NH2+]C1=C(Cl)[CH-]S1
Reaction energy: -72 ± 3 kJ/mol
Barrier: 31 ± 3 kJ/mol


Reactant: C=C[C@](C)(O)[C@@]1(Br)CSS1
Product: C=CC(C)(O)C1(Br)CS1=S
Reaction energy: 67 ± 3 kJ/mol
Barrier: 168 ± 9 kJ/mol

Reactant: C=C[C@](C)(O)[C@@]1(Br)CSS1
Product: C[C@]1(O)[C@H]2CS[C@]1(Br)CS2
Reaction energy: -131 ± 3 kJ/mol
Barrier: 205 ± 9 kJ/mol

Reactant: C=C[C@](C)(O)[C@@]1(Br)CSS1
Product: BrC1=CSS1.C/C=C(\C)O
Reaction energy: 70 ± 3 kJ/mol
Barrier: 228 ± 3 kJ/mol


Reactant: C=CSC(O)(CN)C(=O)NO
Product: CC=S.NCC(=O)C(=O)NO
Reaction energy: 57 ± 3 kJ/mol
Barrier: 151 ± 3 kJ/mol

Reactant: C=CSC(O)(CN)C(=O)NO
Product: CC=S.N/C=C(/O)C(=O)NO
Reaction energy: 67 ± 3 kJ/mol
Barrier: 213 ± 3 kJ/mol

Reactant: C=CSC(O)(CN)C(=O)NO
Product: C[C@H]1S[C@@](O)(CN)C(=O)N1O
Reaction energy: -73 ± 3 kJ/mol
Barrier: 220 ± 3 kJ/mol

Reactant: C=CSC(O)(CN)C(=O)NO
Product: C=CS.NCC(=O)C(=O)NO
Reaction energy: 69 ± 3 kJ/mol
Barrier: 233 ± 3 kJ/mol

Reactant: C=CSC(O)(CN)C(=O)NO
Product: C=CS/C(O)=C(\O)NO.C=N
Reaction energy: 216 ± 3 kJ/mol
Barrier: 237 ± 3 kJ/mol


Reactant: CCC[C@H]1C[C@@]1(S[SiH3])N(C)C
Product: CCCC1=C(N(C)C)C1.[SiH3]S
Reaction energy: 179 ± 3 kJ/mol
Barrier: 194 ± 3 kJ/mol

Reactant: CCC[C@H]1C[C@@]1(S[SiH3])N(C)C
Product: CCCC1C=C1N(C)C.[SiH3]S
Reaction energy: 184 ± 3 kJ/mol
Barrier: 202 ± 3 kJ/mol

Reactant: CCC[C@H]1C[C@@]1(S[SiH3])N(C)C
Product: CCC/C(C)=C(/S[SiH3])N(C)C
Reaction energy: -30 ± 3 kJ/mol
Barrier: 289 ± 9 kJ/mol

Reactant: CCC[C@H]1C[C@@]1(S[SiH3])N(C)C
Product: CC/C=C/C(C)(S[SiH3])N(C)C
Reaction energy: -18 ± 3 kJ/mol
Barrier: 328 ± 3 kJ/mol

Reactant: CCC[C@H]1C[C@@]1(S[SiH3])N(C)C
Product: C=C.C[C@H]1C[C@@]1(S[SiH3])N(C)C
Reaction energy: 109 ± 3 kJ/mol
Barrier: 383 ± 9 kJ/mol